Calculated reaction energies (electronic energies, gas phase; reactants and products apart; closed-shell steps only; from a machine-learned potential)

C[C@H]1NOCS[C@@H]1O
1. CC(C=O)NOCS; ΔE 10.8 ± 0.6 kcal/mol
2. CC(=N)C(O)SCO; ΔE -32.6 ± 0.6 kcal/mol
3. [CH2-][SH+]C(O)C(C)N=O; ΔE 69.0 ± 0.6 kcal/mol

* * *

CC[C@H](N)[C@H](C)C=S
1. C/C=C/S.C/C=C\N; ΔE 21.6 ± 0.6 kcal/mol
2. CC/C=C(\C)C=S.N; ΔE 8.2 ± 0.6 kcal/mol
3. C[C@H]1[C@@H](N)CC[C@H]1S; ΔE -12.8 ± 0.6 kcal/mol
4. CCC(N)/C(C)=C\S; ΔE 0.5 ± 0.6 kcal/mol
5. C/C=C/C(C)C=S.N; ΔE 15.1 ± 0.6 kcal/mol

* * *

C/N=C1\[C@H](F)[C@@]1(OC)C(C)C
1. C=N/C(CF)=C(\OC)C(C)C; ΔE -25.6 ± 0.8 kcal/mol
2. C=CC.CNC1=C(OC)C1F; ΔE 27.7 ± 0.8 kcal/mol

* * *

C=C(/C=C/ON)C(C)=O
1. CC(=O)C1=CC(ON)C1; ΔE 9.8 ± 0.6 kcal/mol

* * *

CONC(O)(O)OC
1. CONC(=O)OC.O; ΔE -4.3 ± 0.6 kcal/mol
2. CO.CONC(=O)O; ΔE -0.3 ± 0.6 kcal/mol
3. CO/N=C(\O)OC.O; ΔE 5.2 ± 0.6 kcal/mol
4. CO.CON=C(O)O; ΔE 9.2 ± 0.6 kcal/mol

* * *

CC#CC(C)(Cl)B(C)CC
1. CCB(C)C(C)=C=C(C)Cl; ΔE -3.4 ± 0.7 kcal/mol
2. CC#CC(C)(CC)B(C)Cl; ΔE -28.4 ± 0.7 kcal/mol
3. C=C(C#CC)B(C)CC.Cl; ΔE 14.4 ± 0.7 kcal/mol

* * *

COCC(C)(CN)CCN
1. C=N.COCC(C)CCN; ΔE 21.9 ± 0.7 kcal/mol

* * *

C1OCPNO1.Nc1cc(=O)sn1O
1. NC(/C=C(\S)OP1COCON1)=N\O; ΔE -28.9 ± 1.0 kcal/mol
2. N[C@H]1[C@H](P2COCON2)C(=O)SN1O; ΔE -22.1 ± 1.0 kcal/mol

* * *

FC1CPCO1.O=NC1=CC1
1. FC1C[PH]2(CO1)ON=C1CC12; ΔE -32.5 ± 0.8 kcal/mol
2. FC1CP(ON=C2CC2)CO1; ΔE -68.6 ± 0.8 kcal/mol
3. O/N=C1/C[C@H]1[C@H]1PCO[C@@H]1F; ΔE -57.7 ± 0.8 kcal/mol
4. O/N=C1/C[C@H]1[C@@]1(F)CPCO1; ΔE -61.7 ± 0.8 kcal/mol

* * *

CC[C@]1(C)C[C@]1(C)C(C)=O
1. C/C=C(/C)C/C(C)=C(/C)O; ΔE 4.7 ± 0.4 kcal/mol
2. C=C(CC(C)CC)C(C)=O; ΔE -3.8 ± 0.4 kcal/mol
3. C/C=C(\C)C(C)(C)C(C)=O; ΔE -4.5 ± 0.4 kcal/mol

* * *

CCC1(C(C)=N)CCCC1
1. CC=C1CCCC1.CC=N; ΔE 25.0 ± 0.7 kcal/mol
2. C.CCC1(C#N)CCCC1; ΔE 1.6 ± 0.7 kcal/mol
3. CC[C@H]1CCC[C@H]1C(C)=N; ΔE 0.6 ± 0.7 kcal/mol

* * *

CC1(S)NN1
1. CC(=S)NN; ΔE -25.1 ± 0.3 kcal/mol
2. CC(=N)NS; ΔE -30.8 ± 0.3 kcal/mol
3. CC1(N)NS1; ΔE -20.2 ± 0.3 kcal/mol
4. CC1=NN1.S; ΔE 27.8 ± 0.4 kcal/mol
5. C=C1NN1.S; ΔE 32.0 ± 0.3 kcal/mol
6. C=C(S)NN; ΔE -4.3 ± 0.4 kcal/mol